Lowest calculated barriers found (gas phase, electronic energies; relative to separate molecules; products apart, ions in contact; closed-shell steps only; machine-learned potential)

# C=C=C(CCON)C(N)NC

| product | barrier (eV) | reaction energy (eV) |
|---|---|---|
| C#C[C-](CCON)C(N)[NH2+]C | 2.37 ± 0.03 | +2.10 ± 0.03 |
| C=C=C(/C=N/C)CCON.N | 2.59 ± 0.03 | +0.29 ± 0.03 |
| CN1CC=C(CCON)C1N | 4.72 ± 0.03 | -1.13 ± 0.03 |

* * *

# C=NC1CN=C(Cl)O1

| product | barrier (eV) | reaction energy (eV) |
|---|---|---|
| O=C(Cl)N1CC=NC1 | 1.54 ± 0.03 | -1.03 ± 0.02 |
| C=N.Clc1ncco1 | 2.71 ± 0.02 | +0.60 ± 0.02 |
| C=NC1(Cl)CN=CO1 | 2.87 ± 0.03 | -0.05 ± 0.03 |

* * *

# C=CNC(Cl)C=C

| product | barrier (eV) | reaction energy (eV) |
|---|---|---|
| C=C/C=[NH+]/C=C.[Cl-] | 1.17 ± 0.02 | +0.25 ± 0.02 |
| N=CCC/C=C/Cl | 1.92 ± 0.02 | -0.20 ± 0.02 |
| C=CC(Cl)/N=C/C | 2.88 ± 0.02 | -0.19 ± 0.02 |
| C=C=CCl.CC=N | 3.12 ± 0.02 | +1.40 ± 0.02 |
| C[C@@H]1CC=N[C@@H]1Cl | 3.26 ± 0.02 | -0.96 ± 0.02 |

* * *

# CC1(CO)N=CCN1

| product | barrier (eV) | reaction energy (eV) |
|---|---|---|
| C=O.CC1=NCCN1 | 2.36 ± 0.02 | +0.65 ± 0.02 |
| C[C@@]12CO[C@@H](CN1)N2 | 2.49 ± 0.02 | +0.12 ± 0.02 |
| C/C(CO)=N\CC=N | 2.78 ± 0.02 | +0.55 ± 0.02 |
| C/C(CO)=N/CC=N | 3.24 ± 0.02 | +0.76 ± 0.02 |
| CC(=C\O)/N=C\CN | 3.28 ± 0.02 | +0.91 ± 0.02 |
| C.OCc1ncc[nH]1 | 3.41 ± 0.02 | -0.19 ± 0.02 |
| C=NC(C)(CO)N=C | 3.69 ± 0.09 | +1.01 ± 0.02 |

* * *

# C=CC(COC)N/C=C/CF

| product | barrier (eV) | reaction energy (eV) |
|---|---|---|
| COC/C=C\CC(C=N)CF | 2.06 ± 0.04 | -0.16 ± 0.03 |
| C=C[C-](COC)/[NH+]=C\CCF | 2.15 ± 0.03 | +0.98 ± 0.03 |
| COC[C@@H]1CC[C@H](CF)C=N1 | 2.91 ± 0.03 | -0.98 ± 0.03 |

* * *

# CC1=NN(C)ON1

| product | barrier (eV) | reaction energy (eV) |
|---|---|---|
| C/N=N/C(C)=[NH+]\[O-] | 0.40 ± 0.02 | -0.47 ± 0.02 |
| C/N=N\C(C)=[NH+]/[O-] | 0.58 ± 0.02 | -0.14 ± 0.02 |
| C/N=N/C(C)=N\O | 2.38 ± 0.02 | -0.90 ± 0.02 |

* * *

# C=CC(F)N/C=C\Oc1ccccc1

| product | barrier (eV) | reaction energy (eV) |
|---|---|---|
| C=C/C=N/C=C\Oc1ccccc1.F | 2.05 ± 0.04 | +0.44 ± 0.04 |

* * *

# CCN(C)N(C)C(O)(P)SC

| product | barrier (eV) | reaction energy (eV) |
|---|---|---|
| CCN(C)N(C)C(=O)P.CS | 0.85 ± 0.03 | -0.37 ± 0.03 |
| CCN(C)N(C)C(O)=P.CS | 1.38 ± 0.04 | +0.41 ± 0.03 |
| CCN(C)NC.CSC(O)=P | 2.02 ± 0.03 | +0.57 ± 0.03 |
| C/N=C(/O)SC.CCN(C)P | 2.21 ± 0.04 | -0.94 ± 0.03 |
| C/C=N\C.CNC(O)(P)SC | 2.43 ± 0.09 | -0.21 ± 0.03 |
| CCN(C)NC.CSC(=O)P | 2.50 ± 0.03 | -0.03 ± 0.03 |

* * *

# C=CC(N/C=C/CCO)B(O)O

| product | barrier (eV) | reaction energy (eV) |
|---|---|---|
| C=C[C@@H](N[C@@H]1CCCO1)B(O)O | 2.49 ± 0.04 | -0.60 ± 0.04 |

* * *

# C=C1NC(=S)O1.COC1=C2SC12

| product | barrier (eV) | reaction energy (eV) |
|---|---|---|
| COC1=CS[C@@]12C[C@@]21NC(=S)O1 | 0.04 ± 0.04 | -2.77 ± 0.04 |

* * *

# BCCCBr.C=C(Cl)C(=S)S

| product | barrier (eV) | reaction energy (eV) |
|---|---|---|
| SC(S)=C(Cl)CBCCCBr | 0.78 ± 0.03 | -1.27 ± 0.03 |
| SC1=C(Cl)C[BH-](CCCBr)[SH+]1 | 0.89 ± 0.03 | -1.62 ± 0.03 |
| BCCC(Br)CC(Cl)=C(S)S | 1.95 ± 0.03 | -0.86 ± 0.03 |
| S=C1[SH+][BH2-]CCC(Br)CC1Cl | 3.26 ± 0.04 | -1.17 ± 0.03 |

* * *

# C=C1C2=C1C2=O

| product | barrier (eV) | reaction energy (eV) |
|---|---|---|
| C=C=C=C=C=O | 1.69 ± 0.01 | -1.47 ± 0.02 |